Calculated barriers (electronic energies, gas phase; relative to separate molecules)

reaction, barrier (kcal/mol)
CCC(=O)NC.F/C(Br)=C1\NO1>>CC/C(=[NH+]/C)OC(F)(Br)C(=N)[O-]  9.4 ± 2.2
CCC(=O)NC.F/C(Br)=C1\NO1>>CC/C(=N/C)O[C@]1([C@H](F)Br)NO1  49.7 ± 0.9
CCC(=O)NC.F/C(Br)=C1\NO1>>CC/C(=N/C)O[C@](F)(Br)[C@@H]1NO1  55.8 ± 0.8